Loss of isocyanic acid: 6 computed examples (gas phase, no zero-point energy; closed-shell steps only; ±0.6 kcal/mol)

barrier in kcal/mol
- C=C(C)C(C)OC(N)=O → C=C(C)C(C)O.N=C=O: 55.1
- CC/C(=C/N)C(=N)C(N)=O → CCC(=C=N)CN.N=C=O: 77.1
- CC/C(=C/N)C(=N)C(N)=O → CC/C(C=N)=C/N.N=C=O: 83.1
- NC(=O)/C=C\CBr → C=CCBr.N=C=O: 78.3
- CC(OC#N)C1CC1 → C=CC1CC1.N=C=O: 31.9
- CC(OC#N)C1CC1 → CC=C1CC1.N=C=O: 41.4